Lowest calculated barriers found (electronic energies, gas phase; products apart; closed-shell steps only; from a machine-learned potential)

# O=C(OC(F)=S)SS
1. OC(OC(F)=S)=S=S; barrier 17.9 ± 0.6 kcal/mol, ΔE 16.2 ± 0.6 kcal/mol  ([1,4] hydrogen shift)
2. O=C1OC(F)(S)SS1; barrier 34.8 ± 0.6 kcal/mol, ΔE -7.8 ± 0.6 kcal/mol
3. O=C(F)SS.O=C=S; barrier 36.2 ± 0.6 kcal/mol, ΔE -25.1 ± 0.6 kcal/mol
4. FC(=S)SS.O=C=O; barrier 38.9 ± 0.6 kcal/mol, ΔE -18.5 ± 0.6 kcal/mol  (loss of carbon dioxide)

# C=NC(=C)N(C=N)C(=S)C#N
1. C=C=NCN/C=N\C(=S)C#N; barrier 52.2 ± 0.8 kcal/mol, ΔE 4.0 ± 0.8 kcal/mol  ([3,3] sigmatropic shift)
2. C=N/C(CN=C=C=S)=N\C=N; barrier 62.5 ± 0.8 kcal/mol, ΔE 43.8 ± 2.1 kcal/mol  ([3,3] sigmatropic shift)
3. N=CN1C(=S)C2=NCN=C1C2; barrier 69.0 ± 0.8 kcal/mol, ΔE 61.8 ± 0.8 kcal/mol
4. C=C=NC.N#CC(=S)N=C=N; barrier 76.3 ± 0.8 kcal/mol, ΔE 27.8 ± 0.8 kcal/mol

# CSC1(C(=C=O)C#N)CC1
1. C=[S+]C1(/C(C#N)=C/[O-])CC1; barrier 49.6 ± 0.7 kcal/mol, ΔE 42.2 ± 0.7 kcal/mol  ([1,5] hydrogen shift)
2. N=C=C1C(=O)CSC12CC2; barrier 89.3 ± 0.7 kcal/mol, ΔE -0.2 ± 0.7 kcal/mol
3. CS[C@@]12C[C@@H]1N[C]C2=C=O; barrier 89.5 ± 0.7 kcal/mol, ΔE 30.8 ± 0.7 kcal/mol
4. N=C1CSC2(CC2)C1=C=O; barrier 93.3 ± 0.7 kcal/mol, ΔE -2.1 ± 0.7 kcal/mol

# C=C(C)C/C(=N\O)NN
1. CC1(C)CC1(N=O)NN; barrier 46.2 ± 0.6 kcal/mol, ΔE 24.0 ± 0.6 kcal/mol
2. CC1(C)CC(NN)=NO1; barrier 52.1 ± 0.6 kcal/mol, ΔE -13.5 ± 0.6 kcal/mol
3. CC1C/C(=N\O)N(N)C1; barrier 59.6 ± 2.1 kcal/mol, ΔE -13.3 ± 0.6 kcal/mol
4. CC1CON=C(NN)C1; barrier 83.5 ± 0.6 kcal/mol, ΔE -6.8 ± 0.6 kcal/mol
5. C=C(C)C.NN=C=NO; barrier 103.5 ± 0.7 kcal/mol, ΔE 38.7 ± 0.6 kcal/mol

# C#CN(C=O)CNC
1. C=C=NC=O.C=NC; barrier 38.2 ± 0.6 kcal/mol, ΔE 15.3 ± 0.6 kcal/mol
2. C#CNC=O.C=NC; barrier 49.2 ± 0.6 kcal/mol, ΔE 21.4 ± 0.6 kcal/mol
3. C#C/N=C\NC.C=O; barrier 71.5 ± 0.6 kcal/mol, ΔE 28.3 ± 0.6 kcal/mol  (loss of formaldehyde)

# C=C(C)C(C)(N)OC(=O)O
1. C/C(N)=C(/C)COC(=O)O; barrier 24.6 ± 0.7 kcal/mol, ΔE 0.9 ± 0.7 kcal/mol  ([3,3] sigmatropic shift)
2. C=C(C)C(=C)N.O=C(O)O; barrier 25.1 ± 0.7 kcal/mol, ΔE 14.6 ± 0.7 kcal/mol
3. C=C(C)C(C)(N)O.O=C=O; barrier 47.3 ± 0.7 kcal/mol, ΔE -0.1 ± 0.7 kcal/mol  (loss of carbon dioxide)
4. CC1(C)OC(=O)OC1(C)N; barrier 58.2 ± 0.7 kcal/mol, ΔE -13.8 ± 0.7 kcal/mol
5. C=C(C)C1(C)NC(=O)O1.O; barrier 65.7 ± 0.7 kcal/mol, ΔE 20.3 ± 0.7 kcal/mol  (loss of water)